Lowest calculated barriers found (gas phase, no zero-point energy; products apart; from a machine-learned potential, ±0.5 kcal/mol)

reaction, barrier, reaction energy (kcal/mol)
OC(O)(S)Cc1ccco1>>O.OC(=S)Cc1ccco1  35  5
OC(O)(S)Cc1ccco1>>O=C(O)Cc1ccco1.S  37  -4
OC(O)(S)Cc1ccco1>>O.O=C(S)Cc1ccco1  43  2
OC(O)(S)Cc1ccco1>>O.O/C(S)=C\c1ccco1  68  13
OC(O)(S)Cc1ccco1>>Cc1ccco1.OC(O)=S  74  2
CC(C)(C)CC(O)O>>CC(C)(C)CC=O.O  46  9
CC(C)(C)CC(O)O>>CC(C)(C)/C=C/O.O  70  18
CC(C)(C)CC(O)O>>CC(C)(C)/C=C\O.O  72  19
CC(C)(C)CC(O)O>>CC(C)(C)C.O=CO  82  -1
CC(C)(C)CC(O)O>>CC(C)(C)C(O)CO  109  7
COC(=O)C(C)(O)O>>COC(=O)C(C)=O.O  44  12
COC(=O)C(C)(O)O>>CO[C@@]1(O)O[C@]1(C)O  48  30
COC(=O)C(C)(O)O>>CC(=O)O.CO.[C-]#[O+]  50  14
COC(=O)C(C)(O)O>>C=C(O)C(=O)OC.O  73  15
CC(C)CC(O)(O)[N+](=O)[O-]>>CC(C)CC(=O)O.O=NO  14  -7
CC(C)CC(O)(O)[N+](=O)[O-]>>CC(C)C=C(O)O.O=NO  39  20